Calculated reaction path (gas phase, electronic energies; machine-learned potential, ±0.7 kcal/mol)

O=C(O)CC1C=C([SiH3])C1 → C=C([SiH3])/C=C\CC(=O)O (ring opening)

Reactant (Å):
C 1.12 0.63 -0.65
C 0.41 1.51 0.09
C -0.16 0.41 0.98
C 0.68 -0.59 0.12
Si 0.21 3.35 0.02
C -0.12 -1.62 -0.66
C -0.72 -2.67 0.23
O -0.43 -2.86 1.38
O -1.63 -3.42 -0.42
H 1.78 0.75 -1.50
H 0.13 0.45 2.03
H -1.24 0.26 0.91
H 1.47 -1.09 0.69
H 1.03 3.88 -1.09
H -1.20 3.70 -0.20
H 0.65 3.96 1.28
H -0.93 -1.14 -1.22
H 0.50 -2.13 -1.40
H -1.94 -4.08 0.21

Transition state (Å), 39.9 kcal/mol above it:
C 1.46 0.56 -0.26
C 0.46 1.36 0.25
C -0.14 0.53 1.25
C 1.09 -0.79 0.02
Si -0.09 3.06 -0.26
C -0.09 -1.44 -0.67
C -0.79 -2.46 0.19
O -0.50 -2.77 1.31
O -1.82 -3.03 -0.48
H 2.41 0.87 -0.69
H 0.48 0.15 2.04
H -1.21 0.55 1.47
H 1.86 -1.51 0.28
H 0.65 3.47 -1.48
H -1.54 3.03 -0.55
H 0.15 4.06 0.80
H -0.81 -0.71 -1.01
H 0.25 -1.98 -1.56
H -2.21 -3.67 0.13

Product (Å), at -5.4 kcal/mol:
C 1.21 0.55 0.28
C -0.04 1.31 0.48
C -1.06 0.79 1.18
C 1.32 -0.67 -0.26
Si -0.16 3.02 -0.25
C 0.18 -1.48 -0.80
C -0.26 -2.59 0.12
O -0.08 -2.64 1.31
O -0.93 -3.55 -0.55
H 2.13 1.05 0.56
H -0.98 -0.19 1.64
H -1.97 1.35 1.33
H 2.30 -1.12 -0.34
H -0.12 2.96 -1.72
H -1.43 3.64 0.18
H 0.98 3.85 0.21
H -0.70 -0.85 -0.95
H 0.43 -1.92 -1.76
H -1.21 -4.20 0.11

Changing bonds at start, saddle and product (Å; atoms numbered as listed): C3–C4 1.56, 2.18, 3.14


CP(C)C1=CC(CC(=O)O)C1 → C=C(/C=C/CC(=O)O)P(C)C (ring opening)

Reactant (Å):
C 0.44 -0.32 1.30
C -0.77 -0.30 0.69
C -0.96 1.20 0.90
C 0.44 1.17 1.60
P -1.86 -1.54 -0.00
C -0.66 -2.92 -0.17
C -1.91 -0.93 -1.74
C 1.55 2.01 0.95
C 1.74 1.64 -0.49
O 1.06 2.02 -1.41
O 2.76 0.78 -0.66
H 1.15 -1.10 1.51
H -1.00 1.79 -0.01
H -1.78 1.47 1.56
H 0.39 1.42 2.66
H -0.41 -3.30 0.81
H 0.25 -2.60 -0.68
H -1.12 -3.73 -0.74
H -2.45 -1.65 -2.35
H -2.44 0.02 -1.77
H -0.90 -0.79 -2.14
H 1.28 3.06 1.00
H 2.49 1.85 1.49
H 2.78 0.57 -1.61

Transition state (Å), 34.4 kcal/mol above it:
C 0.46 -0.12 0.74
C -0.87 -0.17 0.36
C -1.29 1.19 0.36
C 0.60 1.13 1.39
P -1.98 -1.58 0.14
C -0.76 -2.95 0.10
C -2.33 -1.43 -1.66
C 1.84 1.99 1.28
C 2.29 2.05 -0.15
O 1.85 2.79 -0.99
O 3.24 1.13 -0.42
H 1.26 -0.82 0.53
H -0.78 1.88 -0.31
H -2.29 1.49 0.65
H -0.01 1.32 2.27
H -0.33 -3.08 1.10
H 0.04 -2.76 -0.61
H -1.27 -3.87 -0.17
H -2.94 -2.27 -1.99
H -2.91 -0.52 -1.84
H -1.42 -1.39 -2.25
H 1.62 3.00 1.61
H 2.64 1.58 1.91
H 3.42 1.20 -1.37

Product (Å), at -4.7 kcal/mol:
C -0.06 0.68 0.19
C -1.46 0.36 0.51
C -2.28 1.24 1.10
C 0.77 1.26 1.06
P -2.14 -1.30 0.09
C -0.73 -2.36 0.61
C -1.84 -1.32 -1.73
C 2.21 1.60 0.79
C 2.68 1.16 -0.57
O 2.78 1.87 -1.53
O 2.99 -0.15 -0.60
H 0.30 0.39 -0.79
H -1.94 2.25 1.33
H -3.29 0.97 1.37
H 0.41 1.50 2.05
H -0.66 -2.36 1.70
H 0.22 -2.03 0.20
H -0.93 -3.38 0.29
H -2.08 -2.32 -2.10
H -2.51 -0.62 -2.22
H -0.81 -1.08 -1.99
H 2.36 2.68 0.86
H 2.84 1.13 1.55
H 3.27 -0.34 -1.50

Bond lengths, start to saddle to product (Å; atoms in order): C3–C4 1.56, 2.16, 3.05